Lowest calculated barriers found (gas phase, electronic energies; products apart; machine-learned potential)

Start: C1=CC=CC(C2CCC2)C=C1
→ C1=C[C@@H]2[C@H](C=C1)[C@H]2C1CCC1: barrier 44 ± 2 kJ/mol, ΔE 21 ± 2 kJ/mol  (ring closure (ring of 3))
→ C1=CCC=CC(C2CCC2)=C1: barrier 162 ± 2 kJ/mol, ΔE -3 ± 2 kJ/mol  ([1,5] hydrogen shift)
→ C1=C[C@@H]2[C@@H]1C=C[C@H]2C1CCC1: barrier 378 ± 2 kJ/mol, ΔE 249 ± 2 kJ/mol  (ring closure (ring of 4))

* * *

Start: CO[C@@]1(C[SiH3])N[C@H]1N
→ CO.N=CC(=N)C[SiH3]: barrier 150 ± 2 kJ/mol, ΔE -6 ± 2 kJ/mol  (loss of methanol)
→ COC1(C[SiH3])C=N1.N: barrier 228 ± 2 kJ/mol, ΔE 108 ± 2 kJ/mol  (loss of ammonia)
→ COC(N)(C=N)C[SiH3]: barrier 252 ± 2 kJ/mol, ΔE -56 ± 2 kJ/mol
→ CNC(N)C(=O)C[SiH3]: barrier 295 ± 2 kJ/mol, ΔE -107 ± 2 kJ/mol
→ CO.N=CN[C]C[SiH3]: barrier 337 ± 2 kJ/mol, ΔE 151 ± 2 kJ/mol  (loss of methanol)

* * *

Start: CC[C@@H](Cl)[C@@H](C)SS
→ CC[C@H](SS)[C@H](C)Cl: barrier 199 ± 2 kJ/mol, ΔE 2 ± 2 kJ/mol
→ C/C=C/C(C)SS.Cl: barrier 236 ± 2 kJ/mol, ΔE 78 ± 2 kJ/mol  (loss of hydrogen chloride)
→ CC/C=C(\C)SS.Cl: barrier 241 ± 2 kJ/mol, ΔE 79 ± 2 kJ/mol  (loss of hydrogen chloride)

* * *

Start: NNC(=S)NF
→ NN/C(S)=N\F: barrier 142 ± 2 kJ/mol, ΔE 30 ± 2 kJ/mol  ([1,3] hydrogen shift)
→ N/N=C(/S)NF: barrier 174 ± 2 kJ/mol, ΔE 56 ± 2 kJ/mol  ([1,3] hydrogen shift)
→ N=C(NN)SF: barrier 222 ± 9 kJ/mol, ΔE -96 ± 2 kJ/mol  ([1,3] shift of a group)
→ FNC1(S)NN1: barrier 269 ± 2 kJ/mol, ΔE 129 ± 2 kJ/mol